Calculated reactions, lowest barriers found (gas phase, no zero-point energy)

reaction, barrier, reaction energy (kJ/mol)
C=CC(=N)CN/C=C/C>>C=C[C@]1(N)CN=C[C@@H]1C,199 ± 9,-46 ± 3
C=CC(=N)CN/C=C/C>>C=C=C1CNC(CC)N1,285 ± 3,35 ± 3
C=CC(=N)CN/C=C/C>>C=CC1=CNCC(C)N1,301 ± 3,-57 ± 3